Isomers by computed energy, kcal/mol (electronic energies, gas phase; best shapes found; ±0.6 kcal/mol)

isomer,energy
CNC(=N)[C@@H](Cl)[C@@H](C)O,0
CN/C(N)=C(/O)C(C)Cl,12
CN/C(N)=C(\Cl)C(C)O,12
C[N-]/C([NH3+])=C(\Cl)C(C)O,55

---

isomer,energy
CC1(C)C(CCN)=COP1Br,0
CP1OC=C(CCN)C1(C)Br,17
C=C(CCN)C(C)(Br)[P+](=C)[O-],40
C=P[C@@](C)(Br)[C@@H](C=O)CCN,48
C=P[C@@](C)(Br)[C@H](C=O)CCN,50
CP1O[C][C@@H](CCN)[C@]1(C)Br,66

---

isomer,energy
C=CC(=O)CNN/C=C/C,0
CC/C=N/NCC1=CCO1,19
C/C=C/NNCC1=CCO1,28

---

isomer,energy
N=CC(=O)C(Cl)=C=O,0
O=C1ONC=C=C1Cl,66
O=C=C(Cl)C1=CNO1,68
O=C1C(Cl)=C2ONC12,94
O=C=C(Cl)C1[C]NO1,97

---

isomer,energy
C1C[C@@H]2CC[C@H](C1)C2,0
C1C[C@H]2CCC[C@H]2C1,1
CCC1CC=CCC1,12

---

isomer,energy
C[C@@H]1CCOC(=S)[C@H]1C,0
C=C[C@@H](C)[C@H](C)C(=O)S,4
C=C[C@@H](C)[C@H](C)C(O)=S,6
CC1=C(S)OCCC1C,7
C[C@H](C=S)[C@H](C)CC=O,13
CC(=C=S)C(C)CCO,23
C=CCCO/C(S)=C\C,32